[1,4] hydrogen shift, calculated (electronic energies, gas phase; closed-shell steps only; machine-learned potential)

barrier, reaction energy in kcal/mol
- CC(C=O)=[N+]=[N-] → CC(=C=O)N=N: 42.2 ± 0.4, 12.9 ± 0.4
- CC(=[N+]=[N-])Oc1ccccc1 → C=C(N=N)Oc1ccccc1: 45.6 ± 2.1, -1.5 ± 0.8
- CC(N)=C=S → CC(=N)[C]S: 46.6 ± 0.4, 34.3 ± 0.3
- C=CC=[N+]=[SiH-] → C=C=CN=[SiH2]: 48.3 ± 0.3, 27.3 ± 0.4
- C=CCC(C)=[N+]=[N-] → C=CCC(=C)N=N: 53.1 ± 0.5, 3.1 ± 0.5
- CS(=O)CC=[N+]=[N-] → CS(=O)/C=C\N=N: 55.1 ± 0.5, 8.6 ± 0.6
- CS(=O)(=O)CC=[N+]=[N-] → CS(=O)(=O)/C=C/N=N: 58.7 ± 0.6, 13.2 ± 0.6
- CC(=[N+]=[N-])C(=O)O → C=C(N=N)C(=O)O: 59.9 ± 0.5, 17.1 ± 0.5
- CC(C=O)=[N+]=[N-] → C=C(C=O)N=N: 60.0 ± 0.4, 16.7 ± 0.4
- O=C=C(S)C=O → O=CC([S-])=C=[OH+]: 66.0 ± 2.1, 57.0 ± 2.0